Lowest calculated barriers found (gas phase, electronic energies; reactants and products apart; from a machine-learned potential)

COC(=O)/C=C\C=O.S

| product | reaction energy (kcal/mol) | barrier (kcal/mol) |
|---|---|---|
| CO/C(O)=C/C(S)C=O | 5.4 ± 0.6 | 27.1 ± 0.7 |
| COC(=O)/C=C\C(O)S | -11.4 ± 0.6 | 35.3 ± 0.6 |
| COC(O)(S)/C=C\C=O | 9.3 ± 0.6 | 37.9 ± 0.6 |
| COC(=O)C(S)/C=C/O | -11.3 ± 0.7 | 45.7 ± 0.7 |
| COC(=O)C(S)CC=O | -21.0 ± 0.6 | 53.4 ± 0.6 |

---

C=[N+](C)[O-].NCN

| product | reaction energy (kcal/mol) | barrier (kcal/mol) |
|---|---|---|
| CN(O)CNCN | -15.7 ± 0.5 | 22.6 ± 0.5 |
| NCN.[CH]N(C)O | 28.9 ± 0.5 | 26.5 ± 0.6 |
| CN(O)CC(N)N | -23.9 ± 0.5 | 45.5 ± 0.5 |

---

N.O=C/C=C\CF

| product | reaction energy (kcal/mol) | barrier (kcal/mol) |
|---|---|---|
| NC(O)/C=C\CF | -6.7 ± 0.5 | 34.2 ± 0.5 |
| NC(CF)CC=O | -16.9 ± 0.5 | 41.5 ± 0.5 |
| NC(C=O)CCF | -16.6 ± 0.5 | 53.1 ± 0.5 |

---

COC1(N)[BH2-][NH2+]1.[SiH3]C1C=C1

| product | reaction energy (kcal/mol) | barrier (kcal/mol) |
|---|---|---|
| COC1([NH2+][CH-]/C=C\[SiH3])[BH2-][NH2+]1 | -4.7 ± 0.7 | 32.6 ± 2.1 |
| COC1(N)[BH2-][NH+]1C1CC1[SiH3] | -46.9 ± 0.7 | 60.0 ± 0.7 |

---

C=CC=O.CCO

| product | reaction energy (kcal/mol) | barrier (kcal/mol) |
|---|---|---|
| CCOC/C=C\O | -9.6 ± 0.3 | 20.8 ± 0.3 |
| C=CC(O)OCC | -11.0 ± 0.3 | 34.1 ± 0.3 |
| CCOCCC=O | -14.3 ± 0.3 | 48.3 ± 0.3 |
| O/C=C\CCCO | -13.7 ± 0.3 | 52.5 ± 0.3 |
| CCOC(C)C=O | -15.2 ± 0.3 | 54.8 ± 0.3 |
| C=C[C@@H](O)[C@H](C)O | -14.7 ± 0.3 | 80.0 ± 0.3 |

---

C=[N+](C)[O-].CC#C/C=C/C=O

| product | reaction energy (kcal/mol) | barrier (kcal/mol) |
|---|---|---|
| CC#C[C@@H]1CN(C)O[C@H]1C=O | -25.5 ± 0.8 | 9.8 ± 0.8 |
| CC1=C(/C=C/C=O)CN(C)O1 | -51.5 ± 0.8 | 14.4 ± 0.8 |
| CC(=C=C/C=C/[O-])C[N+](C)=O | 6.3 ± 2.1 | 17.3 ± 0.8 |
| CC#C/C=C/C(=O)CN(C)O | -22.7 ± 0.8 | 35.5 ± 0.8 |

---

O=C/C=C/C1CCC1.S

| product | reaction energy (kcal/mol) | barrier (kcal/mol) |
|---|---|---|
| O/C=C\C(S)C1CCC1 | -11.0 ± 0.6 | 21.0 ± 0.7 |
| OC(S)/C=C/C1CCC1 | -7.0 ± 0.6 | 34.4 ± 0.6 |
| O=CCC(S)C1CCC1 | -16.8 ± 0.6 | 46.4 ± 0.6 |
| O=CC(S)CC1CCC1 | -16.8 ± 0.6 | 50.1 ± 0.7 |

---

C#CC(C)(O)CC[SiH3]

| product | reaction energy (kcal/mol) | barrier (kcal/mol) |
|---|---|---|
| C=C1[SiH2]CCC1(C)O | -36.7 ± 0.6 | 53.4 ± 0.6 |
| CC1(O)C=C[SiH2]CC1 | -40.8 ± 0.6 | 57.2 ± 0.6 |
| C#CC(=C)CC[SiH3].O | 12.2 ± 0.6 | 69.2 ± 0.6 |
| C#C/C(C)=C/C[SiH3].O | 9.3 ± 0.6 | 70.8 ± 0.6 |
| C=C1OC1(C)CC[SiH3] | 0.5 ± 0.6 | 76.7 ± 0.6 |
| C#C.CC(=O)CC[SiH3] | 12.0 ± 0.6 | 77.1 ± 0.6 |